Isomers by computed energy, kJ/mol (gas phase, no zero-point energy; best shapes found)

CC(=O)CCSCC(=O)O  0
C=C(O)CCSCC(=O)O  56 ± 3
CC(=O)CCSC=C(O)O  87 ± 3
CC1(O)CCSC=C(O)O1  94 ± 3

---

CC(=O)CC1=CC1F  0
C=C(O)CC1=CC1F  47 ± 2
C[C@@H]1CC2=C(F)[C@H]2O1  124 ± 2
C[C@@]1(O)C[C@@]12C=C2F  180 ± 2

---

C=C(C=O)CN  0
NC/C=C/C=O  3 ± 2
NCC1=CC1O  170 ± 2

---

CO/C=C/C=C=O  0
COC(=O)C1C=C1  33 ± 1
COC(O)=C1C=C1  207 ± 2